Computed reactions, easiest found (gas phase, electronic energies; products apart; machine-learned potential, ±0.6 kcal/mol)

CC(N)(Cl)O/N=C/O

| product | barrier (kcal/mol) | reaction energy (kcal/mol) |
|---|---|---|
| CC(=N)O/N=C/O.Cl | 15.2 | 9.6 |
| CC(=N)Cl.O=NCO | 61.0 | 33.2 |